Lowest calculated barriers found (gas phase, electronic energies; reactants and products apart; closed-shell steps only)

product, barrier, reaction energy (eV)

Reactions of C=CPCC(=C)C
C=C(C)CCC=P	1.10 ± 0.02	+0.07 ± 0.02
CC1CCC=PC1	2.16 ± 0.02	-0.94 ± 0.02
C=C(C)C/P=C/C	2.55 ± 0.02	-0.11 ± 0.02

* * *

Reactions of N/C(=N\F)C(N)(N)O
N.NC(=O)/C(N)=N/F	1.51 ± 0.02	-0.26 ± 0.02
N.N=C(O)/C(N)=N/F	2.22 ± 0.02	+0.44 ± 0.02
F.N=C=NC(N)(N)O	2.28 ± 0.09	-0.99 ± 0.02

* * *

Reactions of CC1=C=COC(F)=C(F)O1
CC#C[C@@H]1O[C@]1(F)C(=O)F	0.58 ± 0.03	-1.46 ± 0.03
Cc1oc(F)c(F)c1C=O	2.50 ± 0.03	-2.73 ± 0.03

* * *

Reactions of CC/C(=C/CS)CF
C=C/C(=C\F)CC.S	2.42 ± 0.02	+0.71 ± 0.02

* * *

Reactions of C[C@@]12CO[C@@](C)(C1)N2
C=C(C)OCC(C)=N	2.08 ± 0.02	-0.06 ± 0.03
C=C(C)COC(C)=N	2.09 ± 0.03	-0.44 ± 0.03
CC1=NC(C)(CO)C1	2.12 ± 0.03	-0.12 ± 0.03
CC1=CC(C)(CO)N1	2.16 ± 0.03	+0.34 ± 0.03
C=C1CC(C)(CO)N1	2.34 ± 0.03	+0.25 ± 0.03

* * *

Reactions of CPCl
C=P.Cl	2.79 ± 0.01	+1.67 ± 0.01
PCCl	3.56 ± 0.01	+0.93 ± 0.01
C=PCl.[H][H]	3.72 ± 0.01	+1.49 ± 0.01

* * *

Reactions of C=C[C@@](C)(OCC)[C@H](C)O
C/C=C(/C)OCC.CC=O	1.98 ± 0.02	+0.52 ± 0.02
C/C=C(\C)OCC.CC=O	2.18 ± 0.02	+0.43 ± 0.02
C/C=C(\C)OCC.C=CO	2.56 ± 0.02	+0.84 ± 0.02
C=CC(=C)C(C)O.CCO	3.14 ± 0.02	+0.75 ± 0.02
C=CC(C)(C=C)OCC.O	3.19 ± 0.02	+0.79 ± 0.02
C=CC(C)OCC.CC=O	4.06 ± 0.02	+0.67 ± 0.02
C[C@H](O)[C@]1(C)OCC[C@H]1C	4.08 ± 0.02	-0.79 ± 0.02
CCO[C@]1(C)CCC[C@@H]1O	4.49 ± 0.02	-0.74 ± 0.02

* * *

Reactions of CCc1nc(=O)os1.CP1C=C(Br)C1
C/C=C1/SOC(=O)N1C1(Br)CP(C)C1	1.73 ± 0.05	-0.24 ± 0.04
CC[C@@]12N=C(OS1)O[C@H]1P(C)C[C@]12Br	2.91 ± 0.04	+2.23 ± 0.04